Isomers, calculated energies in kcal/mol (electronic energies, gas phase; best shapes found; ±0.6 kcal/mol)

CC(=O)OC(CC#N)S(C)(=O)=O < C=C(O)OC(CC#N)S(C)(=O)=O < CC(=O)OC1(S(C)(=O)=O)CC1=N < C=S(=O)(O)C(CC#N)OC(C)=O < C=S1(=O)OC(=N)CC1OC(C)=O
0, 29, 41, 46, 48

---

CC(=O)OC(F)CN < C[C@]1(O)NC[C@H](F)O1 < C=C(O)OC(F)CN
0, 4, 26

---

CCC(=O)C(=O)C(O)=S < COC1(C(C)=O)SC1=O < COC1(C(O)=S)CC1=O < C=C1OC1(OC)C(=O)S < C=C1OC1(OC)C(O)=S
0, 18, 41, 42, 46

---

C/N=C/[C@@]1(C)[C@@H](C)[C@H]1C < CCC(C)C(C)=C=NC < CCC1C[NH+](C)[C-]=C1C
0, 2, 37

---

C=C(C)N(C)[Si](N)(N)N < CN/C=C(/C)[Si](N)(N)N < C=NCC(C)[Si](N)(N)N < C=C(CNC)[Si](N)(N)N < CN1CC1(C)[Si](N)(N)N
0, 14, 17, 22, 31

---

O=C1NC(Cl)C1=O < N=C1C(=O)OC1Cl < O=C1N[C@]12O[C@@H]2Cl < N=C1O[C@@]12O[C@@H]2Cl
0, 7, 54, 58

---

C#CCC(ON=O)OC(C)=O < C#CCC(OC(C)=O)[N+](=O)[O-] < C#CC/C(OC(C)=O)=[N+](/[O-])O < C=C=CO/[N+]([O-])=C/OC(C)=O
0, 2, 21, 35

---

CC/C(C)=C(/Cl)SNC < CNSC1(Cl)CC1(C)C < CNSC(Cl)C1(C)CC1
0, 9, 10

---

N#C/C(S)=C\N < N=CC(=S)C=N < N=C=C(S)C=N < N=C=C([S-])C=[NH2+] < N=C1NC=C1S < N=CC1(S)C=N1 ≈ N=CC([S-])=C=[NH2+]
0, 21, 26, 30, 33, 46, 46

---

CCC(CC1CC1)OC(C)=O < CC[C@H]1CC2(CC2)[C@](C)(O)O1 ≈ C[C@]1(O)CC[C@H](CC2CC2)O1 < C=C(O)OC(CC)CC1CC1
0, 7, 7, 28